Addition, calculated (gas phase, electronic energies; relative to separate molecules; closed-shell steps only; ±0.7 kcal/mol)

reaction energy in kcal/mol
C/N=C/CN.C=COC>>C=NC(CN)CCOC  -18
C/N=C\C#N.c1cc[nH]c1>>C/N=C\C(=N)n1cccc1  -8
C=COC.C=NCS(C)=O>>COCCC/N=C/S(C)=O  -21
C/N=C/C(F)(F)F.S>>CNC(S)C(F)(F)F  -17
C=NCc1ccc(C(F)(F)F)cc1.O>>C=NCC1=CC=C(C(F)(F)F)C(O)C1  18
C=NCS(C)(=O)=O.CCO>>CCOCNCS(C)(=O)=O  -15
CC#C/C=N/C.CS>>CC=C=CN(C)SC  -7
C=NCC(C)C.c1c[nH]cn1>>CC(C)/C=N/CC1CN=CN1  -9
C=NCc1ccco1.c1cc[nH]c1>>C1=CC(CNCc2ccco2)N=C1  -6
C#[N+][O-].C=NCC=O>>C=NCC(=O)/C=N\O  -37